Easiest reactions found, calculated (electronic energies, gas phase; products apart; closed-shell steps only; from a machine-learned potential, ±0.6 kcal/mol)

# C/C=C(\CF)CCC
→ C=CC(=C)CCC.F: Ea = 60.9 kcal/mol; energy change 9.0 kcal/mol